[4+2] cycloaddition, calculated barrier and reaction energy (gas phase, electronic energies; relative to separate molecules; ±0.8 kcal/mol)

barrier, reaction energy in kcal/mol
- O=C=CC=O.c1cc[nH]c1 → O=C/C=C1\O[C@@H]2C=C[C@H]1N2: 20.7, 13.6
- CC(=O)O/C=C/N(C)C.c1c[nH]cn1 → CC(=O)O[C@@H]1[C@@H](N(C)C)[C@H]2C=N[C@@H]1N2: 29.2, -2.6
- Nc1ccccc1.O=C=CCl → N[C@]12C=C[C@H](C=C1)C(=O)[C@@H]2Cl: 29.9, -8.7
- C=C/C=C/OC.CN(C)/C=C/CCl → CO[C@@H]1C=CC[C@@H](N(C)C)[C@@H]1CCl: 30.2, -31.4
- O=C=CS.c1c[nH]cn1 → O=C1[C@@H]2C=N[C@@H](N2)[C@@H]1S: 35.1, -5.3
- C=C(C)C=C=O.c1ccncc1 → CC1=CC(=O)[C@@H]2C=NC=C[C@@H]2C1: 36.8, -18.6
- CSC=C=O.Nc1ccccc1 → CS[C@@H]1C(=O)[C@H]2C=C[C@@H]1C=C2N: 41.3, -4.0
- C=CO.CN(C)/C=C/S(C)(=O)=O → CN(C)C1C=S(C)(=O)OC(O)C1: 43.9, 19.8